Substituent effects on [R]CC(=O)NCC(F)(F)F ([1,3] hydrogen shift), calculated (electronic energies, gas phase; closed-shell steps only; lowest routes found; ±0.7 kcal/mol)

R = bromo: O=C(CBr)NCC(F)(F)F → O/C(=C/Br)NCC(F)(F)F

barrier, kcal/mol
CC(=O)NCC(F)(F)F → C=C(O)NCC(F)(F)F: 68.4
O=C(CCF)NCC(F)(F)F → O/C(=C/CF)NCC(F)(F)F: 63.7
O=C(CCl)NCC(F)(F)F → O/C(=C/Cl)NCC(F)(F)F: 65.3
O=C(CP(=O)(O)O)NCC(F)(F)F → O=P(O)(O)/C=C(/O)NCC(F)(F)F: 59.5
O=C(CBr)NCC(F)(F)F → O/C(=C/Br)NCC(F)(F)F: 64.4